Calculated relative energies of isomers, kcal/mol (gas phase, electronic energies; best shapes found; from a machine-learned potential, ±0.5 kcal/mol)

C[SiH2]OC(=O)OCBr  0.0
BrCOC1OC[SiH2]O1  30.5
O=C(OC[SiH3])OCBr  47.4

---

CC#CCOC(=O)OCCC  0.0
C=C=C(C)OC(=O)OCCC  2.2
CCCOC1OC=C=C(C)O1  45.5

---

C[SiH]=C=Cc1c[nH]nc1F  0.0
C[SiH]=C=Cc1cn[nH]c1F  4.4
C[SiH2]C1=CC12C=NN=C2F  16.1

---

CCC(=N)C(C)N  0.0
C=C[C@H](N)[C@@H](C)N  8.6
CC(N)C1(N)CC1  11.8

---

CC1CCPCO1  0.0
CCCCPC=O  5.3
C=PCCC(C)O  12.2
C/C=C/CPCO  13.9
C=CCCPCO  18.7
C=CC(C)OCP  25.6

---

C=C(O)CPO  0.0
CC(=O)PCO  8.6
C/C(O)=P/CO  14.2
C=C(O)PCO  21.4